Dissociation: 8 computed examples (gas phase, electronic energies; machine-learned potential)

barrier in eV
CC(S)C1=C(OO)OC=NN1>>CC(S)c1[nH+]ncoc1=O.[OH-]  0.04 ± 0.03
C[SiH2]CNC(N)(Cl)CO>>C[SiH2]CNC(=[NH2+])CO.[Cl-]  0.41 ± 0.03
CC(Cl)/C(O)=C/N>>C/C=C(\O)C=[NH2+].[Cl-]  0.87 ± 0.02
CP[C@@]1(C)C[C@]1(N)Br>>CPC1(C)CC1=[NH2+].[Br-]  1.24 ± 0.03
C/C=C(\N)N(S)OC>>C/C=C(\N)N=[SH+].C[O-]  1.47 ± 0.09
CC[C@@](O)(C[SiH3])S[C@@H](N)F>>CCC(O)([S-])C[SiH3].[NH2+]=CF  1.78 ± 0.03
C=CC(S/C=C/O)c1ccc(N)cc1>>C=CC=C1C=CC(=[NH2+])C=C1.O/C=C/[S-]  1.90 ± 0.11
C=CC(S/C=C/C(C)=O)c1cccs1>>C/C([O-])=C\C=S.C=C/C=C1\C=CC=[S+]1  2.16 ± 0.11